Computed activation energies (electronic energies, gas phase; closed-shell steps only)

From COCOCC(C)(C)N

| product | barrier (kJ/mol) |
|---|---|
| CC(C)(N)C=O.COC | 314 ± 3 |
| COCOC=C(C)C.N | 330 ± 3 |
| C=O.COCC(C)(C)N | 330 ± 3 |
| C.CC(C)(N)COC=O | 376 ± 9 |
| COCCC(C)(N)CO | 454 ± 3 |


From FCOC1(Br)OCO1

| product | barrier (kJ/mol) |
|---|---|
| C=O.O=C(Br)OCF | 144 ± 2 |
| FCBr.O=C1OCO1 | 198 ± 3 |
| O=C(OCF)OCBr | 205 ± 3 |
| BrC1=[O+][CH-]O1.OCF | 309 ± 2 |


From CC1=CCOC1(C)NN

| product | barrier (kJ/mol) |
|---|---|
| CC1=C(C)OCC1.N=N | 233 ± 3 |
| Cc1ccoc1C.NN | 271 ± 3 |
| C/C(CC=O)=C(/C)NN | 290 ± 3 |
| C[C@]12CCO[C@@]1(C)NN2 | 310 ± 3 |
| C=C(NN)/C(C)=C\CO | 322 ± 3 |
| C/C=C/CO/C(C)=N/N | 341 ± 3 |
| C.CC1=CCO/C1=N\N | 375 ± 3 |
| C.CC1=CCO/C1=N/N | 430 ± 3 |